[R]CNC(=O)Cc1ccc(Cl)cc1: computed barriers for 5 substituents R (gas phase, no zero-point energy; products apart; closed-shell steps only; lowest routes found; machine-learned potential, ±1 kcal/mol)

R = ethyl: CCCNC(=O)Cc1ccc(Cl)cc1 → CCCN=C=O.Cc1ccc(Cl)cc1

| R | barrier (kcal/mol) | reaction energy (kcal/mol) |
|---|---|---|
| H | 86.0 | 18.3 |
| ethyl | 85.8 | 18.1 |
| hydroxymethyl | 89.2 | 19.9 |
| dihydroxyboryl | 87.2 | 20.1 |
| trifluoromethoxy | 89.0 | 21.4 |